Isomers, calculated energies in kcal/mol (gas phase, electronic energies; best shapes found; from a machine-learned potential)

CCC/N=C/COC  0.0
CCCN/C=C/OC  4.5 ± 0.6
C=CCNCCOC  8.4 ± 0.6

CC1=CCOC1Br  0.0
CC1=COCC1Br  1.1 ± 0.5
C=CC(C)(Br)C=O  6.2 ± 0.5

N#CCC1C=COC=C1  0.0
C=C/C(=C\C=O)CC#N  6.3 ± 0.7
N#C[C@@H]1[C@H]2C=COC[C@@H]12  10.2 ± 0.6
C=C=NC1C=CC=CO1  28.6 ± 0.6
[C]1CC2C=COC=C2N1  42.7 ± 0.6
C1=C[C@@H]2CC3=N[C@H](O1)[C@@H]32  58.9 ± 0.7

C[C+]1CCCC1  0.0
[CH+]1CCCCC1  9.1 ± 0.2
CC1C[CH+]CC1  14.4 ± 0.2
CC1[CH+]CCC1  15.1 ± 0.2